Computed reactions, easiest found (electronic energies, gas phase; products apart; ±0.8 kcal/mol)

From CC(=O)CCCCP(C)(C)=O

| product | reaction energy (kcal/mol) | barrier (kcal/mol) |
|---|---|---|
| CC1=CCCCP(C)(C)(O)O1 | 28.0 | 37.8 |
| C=P(C)(O)CCCCC(C)=O | 40.2 | 60.2 |
| CC(=O)CCCC=P(C)(C)O | 41.1 | 63.0 |
| C=C(O)CCCCP(C)(C)=O | 14.7 | 70.5 |
| C=CCC(C)=O.C=P(C)(C)O | 62.6 | 85.1 |
| C=CCCP(C)(C)=O.CC=O | 33.2 | 86.0 |
| CC12CCCP(C)(C)(OC1)O2 | 19.1 | 92.3 |